Calculated reactions, lowest barriers found (gas phase, electronic energies; reactants and products apart; closed-shell steps only; from a machine-learned potential)

{"reactant": "CC1=C(C)C(O)(C#N)C1", "reactions_kcal_mol": [{"product": "C=C(C)/C(C)=C(/O)C#N", "barrier": 30.0, "reaction_energy": -5.6, "error": 0.6, "type": "ring opening"}, {"product": "C/C=C(\\C)CC(=O)C#N", "barrier": 63.9, "reaction_energy": -9.3, "error": 2.1}, {"product": "C=C=C(C)CC(O)=C=N", "barrier": 70.1, "reaction_energy": 40.5, "error": 0.6}, {"product": "C=C1CC(C#N)=C1C.O", "barrier": 79.0, "reaction_energy": 11.2, "error": 0.6, "type": "loss of water"}]}


{"reactant": "C=C(C)C1(S)C=C(F)CCC1", "reactions_kcal_mol": [{"product": "CC1(C)SC12C=C(F)CCC2", "barrier": 50.8, "reaction_energy": -8.3, "error": 0.8}, {"product": "C[C@@H]1C[C@H]2C(F)=CCC[C@@]12S", "barrier": 64.1, "reaction_energy": 1.0, "error": 0.8}, {"product": "C#CC.FC1C=C(S)CCC1", "barrier": 76.4, "reaction_energy": 34.6, "error": 0.8}, {"product": "C=CC.FC1=CC(=S)CCC1", "barrier": 77.4, "reaction_energy": 14.8, "error": 0.8, "type": "loss of propene"}, {"product": "C=C=C.FC1C=C(S)CCC1", "barrier": 77.7, "reaction_energy": 36.0, "error": 0.8}]}


{"reactant": "CC(O)CC(=O)Br", "reactions_kcal_mol": [{"product": "Br.CC1CC(=O)O1", "barrier": 30.9, "reaction_energy": 12.0, "error": 0.5, "type": "loss of hydrogen bromide"}, {"product": "Br.CC(O)C=C=O", "barrier": 43.1, "reaction_energy": 29.6, "error": 0.6, "type": "loss of hydrogen bromide"}, {"product": "C=C(O)Br.CC=O", "barrier": 44.0, "reaction_energy": 34.4, "error": 0.5, "type": "loss of acetaldehyde"}, {"product": "C/C=C/C(=O)Br.O", "barrier": 54.3, "reaction_energy": 11.4, "error": 0.5, "type": "loss of water"}, {"product": "C[C@@H]1C[C@](O)(Br)O1", "barrier": 57.6, "reaction_energy": 16.8, "error": 0.5}, {"product": "C=C(O)Br.C=CO", "barrier": 60.9, "reaction_energy": 43.6, "error": 0.5}, {"product": "C=CCC(=O)Br.O", "barrier": 70.8, "reaction_energy": 15.9, "error": 0.5, "type": "loss of water"}, {"product": "CC(O)CBr.[C-]#[O+]", "barrier": 80.2, "reaction_energy": 8.8, "error": 0.6, "type": "loss of carbon monoxide"}]}


{"reactant": "CC[C@@H](O)[C@@H](C)C#CN", "reactions_kcal_mol": [{"product": "CC=C=CN.CCC=O", "barrier": 45.8, "reaction_energy": 13.8, "error": 0.6}, {"product": "C[C@@H]1[C@H](O)CC[C@@H]1[C]N", "barrier": 61.8, "reaction_energy": 7.6, "error": 0.7}, {"product": "C/C=C/C(C)C#CN.O", "barrier": 73.2, "reaction_energy": 15.2, "error": 0.6, "type": "loss of water"}, {"product": "CC[C@@H](O)[C@@H](C)C=C=N", "barrier": 75.0, "reaction_energy": -10.4, "error": 0.6}, {"product": "CC.CC(C#CN)C=O", "barrier": 93.5, "reaction_energy": 15.7, "error": 0.6, "type": "loss of ethane"}, {"product": "CC[C@H](C#CN)[C@H](C)O", "barrier": 94.1, "reaction_energy": -0.1, "error": 0.6}]}


{"reactant": "O=C1CC2=CCOC1(O)C2", "reactions_kcal_mol": [{"product": "C=CC(=C)CC(=O)C(=O)O", "barrier": 24.3, "reaction_energy": -28.2, "error": 0.5}, {"product": "O[C@@]12C[C@@]13C=CO[C@]2(O)C3", "barrier": 42.2, "reaction_energy": 23.7, "error": 0.5}, {"product": "O=C1CC(=CCO)CC1=O", "barrier": 43.3, "reaction_energy": -20.2, "error": 0.5}, {"product": "O=C1CC(C[C]O)=CCO1", "barrier": 50.0, "reaction_energy": 16.0, "error": 0.4}]}


{"reactant": "BrC1CC=CS1.C/C=N/C=C=S", "reactions_kcal_mol": [{"product": "CCN(C=C=S)[C@@H]1C=C[C@@H](Br)S1", "barrier": 38.1, "reaction_energy": -11.5, "error": 0.9, "type": "addition"}]}


{"reactant": "C[C@@H]1C=C[C@@H](/C(O)=C/CN)O1", "reactions_kcal_mol": [{"product": "C=CC(=O)[C@@H]1C=C[C@@H](C)O1.N", "barrier": 28.4, "reaction_energy": 8.4, "error": 0.8, "type": "loss of ammonia"}, {"product": "CC1CC=CO1.NCC=C=O", "barrier": 54.7, "reaction_energy": 20.9, "error": 0.8}, {"product": "CC1=C[C@@H]2[C@H](O1)[C@]2(O)CCN", "barrier": 62.0, "reaction_energy": 6.8, "error": 0.8}, {"product": "C=C/C=C\\C(O)/C(O)=C/CN", "barrier": 67.9, "reaction_energy": 9.7, "error": 0.8}]}


{"reactant": "O[C@]1(C(=S)Cl)[C@@H]2[SiH2][C@@H]21", "reactions_kcal_mol": [{"product": "O[SiH2]C1C=C1C(=S)Cl", "barrier": 38.2, "reaction_energy": -22.1, "error": 0.6}, {"product": "O=C(C(=S)Cl)C1C[SiH2]1", "barrier": 50.8, "reaction_energy": -19.8, "error": 0.6}, {"product": "O/C(=C\\C=[SiH-])C(=[SH+])Cl", "barrier": 63.6, "reaction_energy": 5.1, "error": 0.6}]}


{"reactant": "CCC(C)C1=C(S)C1", "reactions_kcal_mol": [{"product": "C=C(S)/C=C(\\C)CC", "barrier": 45.3, "reaction_energy": -29.5, "error": 0.6}, {"product": "CCC(C)C(C)=C=S", "barrier": 49.4, "reaction_energy": -28.1, "error": 0.6}, {"product": "C/C=C1\\CC1S.C=C", "barrier": 56.6, "reaction_energy": 17.2, "error": 0.6, "type": "loss of ethylene"}, {"product": "C/C=C1/CC1S.C=C", "barrier": 56.7, "reaction_energy": 17.3, "error": 0.6, "type": "loss of ethylene"}, {"product": "C.CC/C=C1\\CC1=S", "barrier": 71.8, "reaction_energy": 14.3, "error": 0.6, "type": "loss of methane"}, {"product": "C/C=C1\\CC1=S.CC", "barrier": 73.1, "reaction_energy": 16.2, "error": 0.6, "type": "loss of ethane"}]}


{"reactant": "C=C1CC2CPC=C1C2", "reactions_kcal_mol": [{"product": "C=C1C[C@@H]2CP3C[C@]13C2", "barrier": 43.8, "reaction_energy": 2.5, "error": 0.7}, {"product": "CC1=C2C=[PH]=CC(C1)C2", "barrier": 72.6, "reaction_energy": 41.4, "error": 2.1, "type": "[1,6] hydrogen shift"}, {"product": "C=C1CC(C=P)CC1=C", "barrier": 72.6, "reaction_energy": -6.5, "error": 2.1}]}


{"reactant": "C=C(F)[C@@H]1/C(=C/C)CC[C@@H]1C", "reactions_kcal_mol": [{"product": "C=C(F)[C@@]12[C@H](C)[C@@H]1CC[C@@H]2C", "barrier": 69.4, "reaction_energy": 7.1, "error": 0.8}, {"product": "C[C@H]1C[C@@H](F)C2=C1CC[C@@H]2C", "barrier": 69.7, "reaction_energy": -15.8, "error": 0.8}]}


{"reactant": "N[C@@H]1C[C@]2(CN2)P1C(F)=S", "reactions_kcal_mol": [{"product": "N=CCC1(/P=C(\\F)S)CN1", "barrier": 27.6, "reaction_energy": 10.6, "error": 0.7}, {"product": "NC(CC1=NC1)/P=C(\\F)S", "barrier": 36.6, "reaction_energy": 19.4, "error": 0.7}, {"product": "NC(CC1=CN1)/P=C(\\F)S", "barrier": 71.8, "reaction_energy": 54.4, "error": 0.7}, {"product": "NCC1=CC(N)P1C(F)=S", "barrier": 74.5, "reaction_energy": -10.1, "error": 0.7}]}